Loss of hydrogen chloride, calculated (gas phase, electronic energies; products apart; closed-shell steps only; machine-learned potential, ±0.6 kcal/mol)

(reaction energy; kcal/mol)
Cl[C@H]1NCC[C@H]2C[C@H]21>>C1=NCC[C@H]2C[C@@H]12.Cl  12.5
CP1C(=O)C=C1C(C)(N)Cl>>CC(=N)C1=CC(=O)P1C.Cl  14.8
O=C(Cl)COCO>>Cl.O=C1COCO1  0.0
CC1(OC(=S)Cl)CN1>>CC12CN1C(=S)O2.Cl  18.1
C/C=C(\C)C(C)Cl>>C=C/C(C)=C/C.Cl  17.2
CO[C@]1(C)CCP[C@@H](Cl)C1>>COC1(C)CC=PCC1.Cl  16.6
C[C@H](Br)[C@@](Cl)(CF)CBr>>CC(Br)/C(=C\F)CBr.Cl  16.5
C[C@H](Br)[C@@](Cl)(CF)CBr>>C/C(Br)=C(\CF)CBr.Cl  16.6
OC[SiH2]CCl>>C1OC[SiH2]1.Cl  30.1
CP1C(=O)C=C1C(C)(N)Cl>>C=C(N)C1=CC(=O)P1C.Cl  16.2